Calculated start, saddle point and product (gas phase, no zero-point energy; machine-learned potential, ±3 kJ/mol)

N#CNC(=S)Nc1ccc(N)cc1 → N=C=N.Nc1ccc(N=C=S)cc1

Start (Å)
N -0.31 -0.37 1.53
C -1.00 0.28 2.48
S -1.87 1.68 2.40
N -0.95 -0.38 3.73
C -0.08 -0.04 0.18
C 1.00 -0.68 -0.43
C 1.29 -0.46 -1.77
C 0.50 0.41 -2.53
N 0.76 0.60 -3.89
C -0.58 1.04 -1.91
C -0.88 0.82 -0.58
C -0.23 -1.47 3.96
N 0.42 -2.43 4.07
H 0.18 -1.20 1.83
H -1.45 0.08 4.47
H 1.62 -1.35 0.14
H 2.12 -0.97 -2.23
H 0.43 1.47 -4.26
H 1.72 0.43 -4.15
H -1.21 1.71 -2.49
H -1.72 1.31 -0.12

Saddle point (Å), 197 kJ/mol above the start
N -0.15 -0.58 1.47
C -0.44 -1.74 1.85
S -0.81 -3.26 1.79
N -0.40 -1.24 4.20
C -0.08 -0.14 0.12
C 0.53 1.09 -0.12
C 0.62 1.57 -1.41
C 0.09 0.84 -2.48
N 0.12 1.36 -3.77
C -0.54 -0.38 -2.22
C -0.62 -0.87 -0.93
C 0.03 -0.06 3.99
N 0.27 0.99 3.46
H 0.10 0.26 2.29
H 0.32 -1.88 4.52
H 0.94 1.65 0.71
H 1.10 2.52 -1.60
H 0.05 0.67 -4.51
H 0.85 2.02 -3.95
H -0.97 -0.95 -3.04
H -1.11 -1.82 -0.74

Product (Å), 53 kJ/mol from the start
N -0.17 -1.03 0.90
C -0.52 -2.06 1.42
S -0.92 -3.33 2.24
N -0.09 -0.66 5.78
C -0.13 -0.37 -0.33
C 0.40 0.91 -0.38
C 0.45 1.59 -1.59
C -0.03 0.99 -2.76
N -0.04 1.69 -3.96
C -0.55 -0.30 -2.69
C -0.60 -0.98 -1.49
C 0.30 -0.22 4.70
N 0.64 0.39 3.70
H 0.38 0.01 2.80
H 0.48 -1.36 6.23
H 0.77 1.38 0.52
H 0.85 2.59 -1.63
H -0.04 1.12 -4.79
H 0.64 2.43 -4.03
H -0.93 -0.77 -3.59
H -1.01 -1.98 -1.44

Changing bonds at start, saddle and product (Å; atoms numbered as listed): N1-H14 1.01, 1.20, 2.24; C2-N4 1.41, 2.40, 4.59; N13-H14 2.56, 1.40, 1.01


CC(C)(C)NC(=S)NN → CC(C)(C)N/C(S)=N\N ([1,3] hydrogen shift)

Start (Å)
N 0.34 0.27 0.23
C 1.24 -0.33 1.02
S 1.37 -1.95 1.40
N 2.16 0.53 1.56
C -0.78 -0.33 -0.52
C -1.45 0.85 -1.23
C -1.78 -0.97 0.44
C -0.28 -1.33 -1.55
N 2.14 1.90 1.30
H 0.47 1.27 0.14
H 2.85 0.11 2.16
H -0.75 1.33 -1.91
H -2.30 0.49 -1.81
H -1.80 1.58 -0.51
H -1.32 -1.77 1.00
H -2.62 -1.38 -0.13
H -2.17 -0.23 1.14
H 0.25 -2.15 -1.06
H -1.13 -1.73 -2.10
H 0.39 -0.84 -2.25
H 2.02 2.41 2.16
H 3.00 2.18 0.86

Saddle point (Å), 140 kJ/mol above the start
N 0.31 0.39 0.18
C 1.23 -0.16 0.97
S 1.48 -1.80 1.46
N 2.19 0.53 1.58
C -0.80 -0.27 -0.54
C -1.52 0.84 -1.29
C -1.75 -0.93 0.45
C -0.26 -1.29 -1.53
N 2.21 1.93 1.34
H 0.42 1.39 0.09
H 2.54 -0.72 2.07
H -0.84 1.33 -1.99
H -2.36 0.43 -1.84
H -1.90 1.59 -0.59
H -1.25 -1.71 1.02
H -2.59 -1.38 -0.09
H -2.15 -0.19 1.15
H 0.29 -2.08 -1.02
H -1.08 -1.74 -2.08
H 0.41 -0.81 -2.24
H 2.15 2.39 2.24
H 3.12 2.16 0.96

Product (Å), 62 kJ/mol from the start
N 0.34 0.42 0.20
C 1.32 -0.02 1.02
S 1.43 -1.74 1.41
N 2.22 0.73 1.57
C -0.74 -0.28 -0.49
C -1.49 0.80 -1.26
C -1.70 -0.94 0.50
C -0.20 -1.31 -1.49
N 2.03 2.12 1.17
H 0.42 1.42 0.08
H 2.50 -1.53 2.18
H -0.83 1.29 -1.97
H -2.33 0.36 -1.81
H -1.89 1.55 -0.57
H -1.22 -1.73 1.07
H -2.54 -1.39 -0.05
H -2.10 -0.20 1.19
H 0.34 -2.11 -1.00
H -1.03 -1.75 -2.04
H 0.46 -0.82 -2.20
H 1.95 2.63 2.04
H 2.91 2.41 0.77

Changing bonds at start, saddle and product (Å; atoms numbered as listed): N4-H11 1.01, 1.39, 2.36; S3-H11 2.65, 1.63, 1.34